Calculated reactions (electronic energies, gas phase; ±0.3 kcal/mol)

OC1=C2OC[CH:1]2[O:2]1 → OC(C1=[CH:1]CO1)=[O:2] (ring opening): broken C1–O2; ΔE = -73.0 kcal/mol, barrier 10.7 kcal/mol

OC1=[C:1]2[O:2][CH2:3][CH:4]2O1 → OC(O[CH:4]=[CH2:3])=[C:1]=[O:2] (rearrangement): broken C1–C4, O2–C3; ΔE = -43.9 kcal/mol, barrier 25.8 kcal/mol